Isomers, calculated energies in kJ/mol (gas phase, electronic energies; best shapes found)

C=C1NCC(C)CN1 < C=C=NCC(C)CN < C#CNCC(C)CN
0, 95 ± 2, 154 ± 2

---

C/C(Br)=C(\Cl)C1=CCCO1 < CC(Br)=C=C1CC(Cl)CO1 ≈ CC(Br)=C=C1OCCC1Cl < C=C(Br)C#CC(Cl)CCO < C/C(Br)=C/[C-]1[O+]=CCC1Cl < C=C(Br)C#COCCCCl
0, 46 ± 3, 46 ± 3, 106 ± 3, 139 ± 9, 164 ± 3

---

CC(C)=C(F)C(S)CC=O < CC(C)[C@@]1(F)[C@H](S)[C@H]1C=O < CC(C)=C(F)C(S)/C=C/O < CC(C)[C@@]1(F)[C@H](C=O)[C@@H]1S
0, 34 ± 3, 40 ± 3, 43 ± 3

---

CNC1=NCCO1 < COCCNC#N < COCCN=C=N < COCCC1=NN1 < [CH2-][O+]1CCNC1=N
0, 79 ± 2, 100 ± 2, 293 ± 2, 391 ± 2

---

C/C=C(/[SiH3])C(C)=N < C=C/C([SiH3])=C(\C)N < C=C(N)/C([SiH3])=C\C < CC1CC(N)=C1[SiH3] < CCC1([SiH3])CC1=N
0, 11 ± 2, 12 ± 2, 25 ± 2, 90 ± 2

---

SC1=COCSC1 < SC1=CCSCO1 < C1O[C@@H]2S[C@H]2CS1
0, 2 ± 2, 125 ± 2

---

O=CC1(Cl)C=CCO1 < C=CC(Cl)C(=O)C=O < O[C@@H]1[C@@H]2C=CO[C@]12Cl
0, 22 ± 2, 83 ± 2

---

NC1=NCC(=O)N1 < N=C1NCC(=O)N1 < N=C=NCC(N)=O < N=C=NCC(=N)O < N=C=N/C=C(/N)O
0, 1 ± 2, 76 ± 2, 126 ± 2, 155 ± 2

---

N=C1C=CCC=N1 < C#CCCNC#N < C#CCCN=C=N < C=C=CC(=N)N=C < N=C1C=C=CCN1 < C1=C2CCN=C2N1
0, 137 ± 2, 155 ± 2, 167 ± 2, 200 ± 2, 207 ± 2

---

CC#[O+] < C=C=[OH+] < C1=[O+]C1
0, 178 ± 1, 233 ± 1